Isomers by computed energy, kcal/mol (gas phase, electronic energies; best shapes found; ±0.5 kcal/mol)

| isomer | energy |
|---|---|
| C=C1CC(=O)C1=S | 0.0 |
| C=C1C=C(O)C1=S | 3.7 |
| C=C1C(=S)C1C=O | 24.9 |
| O=C1CC2=C1SC2 | 24.9 |

| isomer | energy |
|---|---|
| CC1CCCC2(CCC2)C1=O | 0.0 |
| C=C(C)C(=O)C1(CC)CCC1 | 19.6 |
| CCC1(C(O)=C2CC2)CCC1 | 48.7 |